[R]C1CCC1: calculated barriers for 11 substituents R (gas phase, no zero-point energy; closed-shell steps only; lowest routes found; machine-learned potential)

R = phenoxy: c1ccc(OC2CCC2)cc1 → C=CC(C)Oc1ccccc1

barrier, kcal/mol
COCC1CCC1 → C=CC(C)COC: 78.2 ± 2.0
c1ccc(OC2CCC2)cc1 → C=CC(C)Oc1ccccc1: 80.7 ± 2.1
CC#CC1CCC1 → C=CC(C)C#CC: 79.6 ± 2.0
Cc1ccc(C2CCC2)cc1 → C=CC(C)c1ccc(C)cc1: 78.8 ± 2.0
Clc1ccc(C2CCC2)cc1 → C=CC(C)c1ccc(Cl)cc1: 78.9 ± 2.1
C1CCC1 → C=CCC: 77.4 ± 2.0
NC1CCC1 → C=CC(C)N: 79.5 ± 2.0
ClC1CCC1 → C=CC(C)Cl: 80.5 ± 2.0
FC(F)(F)C1CCC1 → C=CC(C)C(F)(F)F: 81.6 ± 2.1
c1ccc(CC2CCC2)cc1 → C=CC(C)Cc1ccccc1: 78.3 ± 2.0
C[Si](C)(C)C1CCC1 → C=CC(C)[Si](C)(C)C: 77.4 ± 2.1